Calculated barriers (gas phase, electronic energies)

reactant: CC1(S)NC(=O)C1=O
product: CC1(N)SC(=O)C1=O
barrier: 42 ± 1 kcal/mol

reactant: CC1(S)NC(=O)C1=O
product: C[C@]12NC(=O)[C@@]1(O)S2
barrier: 46 ± 1 kcal/mol

reactant: CC1(S)NC(=O)C1=O
product: CC(=S)C(=O)C(=N)O
barrier: 51 ± 1 kcal/mol

reactant: CC1(S)NC(=O)C1=O
product: C/C(S)=[NH+]/C([O-])=C=O
barrier: 54 ± 2 kcal/mol

reactant: CC1(S)NC(=O)C1=O
product: CC1=NC(=O)C1=O.S
barrier: 56 ± 1 kcal/mol

reactant: CC1(S)NC(=O)C1=O
product: CC1(NC=O)SC1=O
barrier: 58 ± 1 kcal/mol

reactant: CC1(S)NC(=O)C1=O
product: CC(=S)NC(O)=C=O
barrier: 59 ± 1 kcal/mol

reactant: CC1(S)NC(=O)C1=O
product: C=C1NC(=O)C1=O.S
barrier: 61 ± 1 kcal/mol

reactant: CC1(S)NC(=O)C1=O
product: CC(=S)NC(=O)C=O
barrier: 65 ± 1 kcal/mol